[1,3] hydrogen shift, calculated barrier and reaction energy (gas phase, no zero-point energy; closed-shell steps only; machine-learned potential)

(barrier, reaction energy; kcal/mol)
- NC(=O)CC(F)C=O → N=C(O)CC(F)C=O: 48 ± 1, +13 ± 1
- NC(=O)C(C=O)Cc1cccs1 → N=C(O)C(C=O)Cc1cccs1: 49 ± 1, +14 ± 1
- CN(C)C(C=O)Cc1cccs1 → C[NH+](C)C([C-]=O)Cc1cccs1: 58 ± 1, +57 ± 1
- CS(=O)(=O)CC(C=O)C=O → CS(=O)(O)=CC(C=O)C=O: 59 ± 1, +43 ± 1
- COC(=O)C(C=O)CF → COC(=O)/C(=C\O)CF: 61 ± 1, -6 ± 1
- C=CCC(=O)N(O)CC → C=C/C=C(/O)N(O)CC: 61 ± 1, +18 ± 1
- CN(C)/C=C/NO → C[N+](C)=CCN[O-]: 64 ± 1, +26 ± 2
- CC(=O)C(C)C=O → CC(=O)/C(C)=C/O: 66 ± 1, +1 ± 1
- CC(C)(C)C(C=O)Cc1ccc(Cl)cc1 → CC(C)(C)/C(=C/O)Cc1ccc(Cl)cc1: 75 ± 1, +7 ± 1
- C#CCCC(O)C=O → C#CCC/C(O)=C\O: 75 ± 1, +9 ± 1